Computed reactions and their energies (electronic energies, gas phase; relative to separate molecules; products apart, ions in contact; closed-shell steps only)

Reactant: CC(C)=CC(NN)=C(C)C
Product: C=C(C)/C=C(/NN)C(C)C
Reaction energy: +16 ± 3 kJ/mol

Reactant: CC(C)=CC(NN)=C(C)C
Product: CC(C)=C[C@@]1(NN)C[C@H]1C
Reaction energy: +47 ± 3 kJ/mol


Reactant: C[C@@H]1NN=C2OC[C@@]2(C)O1
Product: C/C=N/N=C1/OCC1(C)O
Reaction energy: -30 ± 3 kJ/mol


Reactant: COCO[S+](C)C1=CC1
Product: C=O.CO[S+](C)C1=CC1
Reaction energy: +42 ± 3 kJ/mol


Reactant: C=C(C)/C(Cl)=C/CC
Product: CCC1CC(C)=C1Cl
Reaction energy: +23 ± 2 kJ/mol

Reactant: C=C(C)/C(Cl)=C/CC
Product: C/C=C/C(Cl)=C(C)C
Reaction energy: -7 ± 2 kJ/mol

Reactant: C=C(C)/C(Cl)=C/CC
Product: CC(C)=C(Cl)C1CC1
Reaction energy: +38 ± 2 kJ/mol


Reactant: CC[C@@](C)(O)C[C@@H](C)Cl
Product: C=C(CC)CC(C)Cl.O
Reaction energy: +56 ± 3 kJ/mol

Reactant: CC[C@@](C)(O)C[C@@H](C)Cl
Product: C/C=C(\C)CC(C)Cl.O
Reaction energy: +57 ± 3 kJ/mol

Reactant: CC[C@@](C)(O)C[C@@H](C)Cl
Product: CC.CC(=O)CC(C)Cl
Reaction energy: +33 ± 3 kJ/mol

Reactant: CC[C@@](C)(O)C[C@@H](C)Cl
Product: C=C(O)CC.CC(C)Cl
Reaction energy: +77 ± 3 kJ/mol

Reactant: CC[C@@](C)(O)C[C@@H](C)Cl
Product: C=C(O)CC(C)Cl.CC
Reaction energy: +83 ± 3 kJ/mol

Reactant: CC[C@@](C)(O)C[C@@H](C)Cl
Product: CCC[C@@H](O)C[C@@H](C)Cl
Reaction energy: +4 ± 3 kJ/mol


Reactant: C#CC1CCNCC1=C
Product: C#CC(CC=N)C(=C)C
Reaction energy: +36 ± 3 kJ/mol

Reactant: C#CC1CCNCC1=C
Product: C1=CC2=C(C1)CNCC2
Reaction energy: -147 ± 3 kJ/mol

Reactant: C#CC1CCNCC1=C
Product: C#CCNCCC=C=C
Reaction energy: +144 ± 3 kJ/mol

Reactant: C#CC1CCNCC1=C
Product: C#CC(C=C)C(=C)CN
Reaction energy: +71 ± 3 kJ/mol


Reactant: C#C/C=C/OC.CC1(O)BOC1
Product: C=C(/C=C/OC)B1OCC1(C)O
Reaction energy: -212 ± 4 kJ/mol

Reactant: C#C/C=C/OC.CC1(O)BOC1
Product: C=C(/C=C/OC)OC1(C)BOC1
Reaction energy: -135 ± 4 kJ/mol


Reactant: CCC(=C=N)N(C)O
Product: CC/C(C#N)=N/C.O
Reaction energy: -220 ± 2 kJ/mol

Reactant: CCC(=C=N)N(C)O
Product: CC/C(=N/C)C(=N)O
Reaction energy: -248 ± 2 kJ/mol

Reactant: CCC(=C=N)N(C)O
Product: CC/C(C#N)=N\C.O
Reaction energy: -204 ± 2 kJ/mol

Reactant: CCC(=C=N)N(C)O
Product: C=NC(=C=N)CC.O
Reaction energy: -100 ± 2 kJ/mol


Reactant: C[C@@]1(N)C[C@@H]1C(=N)CS
Product: CC(=N)C/C=C(\N)CS
Reaction energy: -48 ± 3 kJ/mol

Reactant: C[C@@]1(N)C[C@@H]1C(=N)CS
Product: CC(=N)C/C=C(/N)CS
Reaction energy: -33 ± 3 kJ/mol

Reactant: C[C@@]1(N)C[C@@H]1C(=N)CS
Product: C[C@@]12C[C@@H]1[C@](N)(CS)N2
Reaction energy: +62 ± 3 kJ/mol

Reactant: C[C@@]1(N)C[C@@H]1C(=N)CS
Product: C=C1CC1C(=N)CS.N
Reaction energy: +126 ± 3 kJ/mol


Reactant: C/C([SiH3])=N/CN
Product: CC1=NCN[SiH2]1.[H][H]
Reaction energy: -15 ± 2 kJ/mol

Reactant: C/C([SiH3])=N/CN
Product: C/C=N/CN[SiH3]
Reaction energy: -59 ± 2 kJ/mol

Reactant: C/C([SiH3])=N/CN
Product: N[SiH3].[CH2-][N+]#CC
Reaction energy: +132 ± 2 kJ/mol

Reactant: C/C([SiH3])=N/CN
Product: C=NC(C)=[SiH2].N
Reaction energy: +146 ± 2 kJ/mol

Reactant: C/C([SiH3])=N/CN
Product: C=C([SiH3])NCN
Reaction energy: +11 ± 2 kJ/mol


Reactant: C=CC(CC)N(C)N(C)S
Product: C=CC(CC)[NH+](C)N(C)[S-]
Reaction energy: +76 ± 3 kJ/mol

Reactant: C=CC(CC)N(C)N(C)S
Product: C=CC(CC)[N+](=C)[N-]C.S
Reaction energy: +101 ± 3 kJ/mol

Reactant: C=CC(CC)N(C)N(C)S
Product: C=CC(CC)NC.C=NS
Reaction energy: -21 ± 3 kJ/mol

Reactant: C=CC(CC)N(C)N(C)S
Product: CC[C@@H]1[C@@H](C)CN(S)N1C
Reaction energy: -92 ± 3 kJ/mol


Reactant: CCCN1CS1.[O-]B1COC1=[SH+]
Product: CCCN1C[S+]1[B-]1(C(=O)S)CO1
Reaction energy: -116 ± 4 kJ/mol